Calculated reactions, lowest barriers found (gas phase, no zero-point energy; reactants and products apart; closed-shell steps only; machine-learned potential)

# CC1=C2C(=O)N[C@H]2[C@H](C)SS1
- CC(=S)C1=CNC1=O.CC=S: barrier 240 ± 3 kJ/mol   energy change 241 ± 3 kJ/mol  (retro-[4+2] cycloaddition)
- CC(=S)[C@@H]1C(=O)N[C@H]1C(C)=S: barrier 293 ± 3 kJ/mol   energy change 56 ± 3 kJ/mol
- CC(=C=C=O)SSC(C)C=N: barrier 299 ± 4 kJ/mol   energy change 155 ± 3 kJ/mol
- CC(=S)C(=C=O)C(N)C(C)=S: barrier 303 ± 3 kJ/mol   energy change 98 ± 3 kJ/mol

---

# C=C(Br)C#CC(C)(F)S
- C=C(Br)C#CC(C)=S.F: barrier 186 ± 3 kJ/mol   energy change 23 ± 3 kJ/mol  (loss of hydrogen fluoride)
- CC(Br)=C=C1SC1(C)F: barrier 191 ± 3 kJ/mol   energy change -2 ± 3 kJ/mol
- C=C(S)C#CC(=C)Br.F: barrier 240 ± 3 kJ/mol   energy change 41 ± 3 kJ/mol  (loss of hydrogen fluoride)
- C=C(Br)/C=C1/SC1(C)F: barrier 268 ± 3 kJ/mol   energy change -60 ± 3 kJ/mol
- Br.C#CC#CC(C)(F)S: barrier 277 ± 9 kJ/mol   energy change 121 ± 3 kJ/mol  (loss of hydrogen bromide)
- CC(Br)=C=C1CC1(F)S: barrier 316 ± 3 kJ/mol   energy change 71 ± 3 kJ/mol

---

# C=N[C@H](CO)C[C@H](C)F
- C/N=C/CC(C)F.C=O: barrier 212 ± 3 kJ/mol   energy change 78 ± 3 kJ/mol  (loss of formaldehyde)
- C/N=C\CC(C)F.C=O: barrier 218 ± 3 kJ/mol   energy change 97 ± 3 kJ/mol  (loss of formaldehyde)
- C[C@H](F)C[C@H]1COCN1: barrier 228 ± 3 kJ/mol   energy change -24 ± 3 kJ/mol
- C=NC(/C=C/C)CO.F: barrier 259 ± 3 kJ/mol   energy change 68 ± 3 kJ/mol  (loss of hydrogen fluoride)
- [CH2-][NH+]1CC(F)CC1CO: barrier 290 ± 9 kJ/mol   energy change 199 ± 3 kJ/mol
- C=NC(=C)CC(C)F.O: barrier 317 ± 3 kJ/mol   energy change 48 ± 3 kJ/mol  (loss of water)
- C=NCCC(C)F.C=O: barrier 401 ± 3 kJ/mol   energy change 90 ± 3 kJ/mol  (loss of formaldehyde)

---

# CCCC(C)(O)C(C)=S
- C/C(O)=C(/C)S.C=CC: barrier 210 ± 3 kJ/mol   energy change 112 ± 3 kJ/mol  (loss of propene)
- CCC[C@]1(C)O[C@@]1(C)S: barrier 224 ± 3 kJ/mol   energy change 60 ± 3 kJ/mol
- C=C(S)C(C)(O)CCC: barrier 267 ± 3 kJ/mol   energy change 28 ± 3 kJ/mol  ([1,3] hydrogen shift)
- CC(=O)C(C)=S.CCC: barrier 378 ± 3 kJ/mol   energy change 55 ± 3 kJ/mol
- C.CCCC(=O)C(C)=S: barrier 378 ± 3 kJ/mol   energy change 45 ± 3 kJ/mol  (loss of methane)

---

# CC12ON1CC2=S
- CC(=O)C(=S)C=N: barrier 155 ± 9 kJ/mol   energy change -229 ± 2 kJ/mol
- CC1(O)N=CC1=S: barrier 194 ± 9 kJ/mol   energy change -169 ± 2 kJ/mol

---

# C/C(O)=N\C1=C(F)NC1
- C=C(/N=C(\C)O)C(=N)F: barrier 122 ± 3 kJ/mol   energy change -115 ± 3 kJ/mol  (ring opening)
- CC(=O)NC1=C(F)NC1: barrier 140 ± 3 kJ/mol   energy change -40 ± 3 kJ/mol  ([1,3] hydrogen shift)
- C=C(O)/N=C1/CNC1F: barrier 189 ± 3 kJ/mol   energy change 27 ± 3 kJ/mol  ([1,5] hydrogen shift)
- C/C(O)=N/[C]C1(F)CN1: barrier 239 ± 3 kJ/mol   energy change 146 ± 3 kJ/mol  ([1,2] shift of a group)
- C[C@]1(O)N=C2CN[C@@]21F: barrier 247 ± 3 kJ/mol   energy change 161 ± 3 kJ/mol  (ring closure (ring of 4))
- C/C(O)=N\[C@]12CN1[C@@H]2F: barrier 295 ± 3 kJ/mol   energy change 55 ± 3 kJ/mol

---

# CCOCSC.S=C1CCCO1
- CCO[C@H](SC)[C@]1(S)CCCO1: barrier 264 ± 4 kJ/mol   energy change -52 ± 4 kJ/mol  (addition)
- CCOCSCC1(S)CCCO1: barrier 285 ± 4 kJ/mol   energy change -37 ± 4 kJ/mol  (addition)

---

# CC1(C(Cl)=C=CO)CCO1
- CC1(C#CC=O)CCO1.Cl: barrier 129 ± 3 kJ/mol   energy change 47 ± 3 kJ/mol  (loss of hydrogen chloride)
- CC1=C(Cl)/C(=C/O)OCC1: barrier 240 ± 3 kJ/mol   energy change -178 ± 3 kJ/mol  ([1,3] shift of a group)
- C=C.CC(=O)C(Cl)=C=CO: barrier 281 ± 3 kJ/mol   energy change 21 ± 3 kJ/mol  (retro-[2+2] cycloaddition)
- C=C(CCO)C(Cl)=C=CO: barrier 283 ± 3 kJ/mol   energy change -30 ± 3 kJ/mol
- CC1=CCO1.OCC#CCl: barrier 299 ± 3 kJ/mol   energy change 165 ± 3 kJ/mol

---

# C1=C[C@H]2NC[C@H]2CN1
- NCC1C=CC=NC1: barrier 175 ± 2 kJ/mol   energy change -42 ± 2 kJ/mol
- C=CCN/C=C/C=N: barrier 233 ± 2 kJ/mol   energy change 16 ± 2 kJ/mol
- C=NC1C=CNCC1: barrier 304 ± 3 kJ/mol   energy change -27 ± 2 kJ/mol
- [C-]1=CNC[C@@H]2C[NH2+][C@H]12: barrier 314 ± 2 kJ/mol   energy change 284 ± 2 kJ/mol  (hydrogen shift)

---

# C[C@H]1[C@H](SS)S[C@H]1C
- C[C@@H](C=S=S)[C@H](C)S: barrier 115 ± 2 kJ/mol   energy change 37 ± 2 kJ/mol
- C=C[C@@H](C)[C@@H](S)SS: barrier 262 ± 9 kJ/mol   energy change 38 ± 2 kJ/mol
- C/C=C\C.S=CSS: barrier 286 ± 9 kJ/mol   energy change 107 ± 2 kJ/mol  (retro-[2+2] cycloaddition)
- C[C@H]1C(=S)S[C@H]1C.S: barrier 289 ± 9 kJ/mol   energy change 53 ± 2 kJ/mol  (loss of hydrogen sulfide)
- C[C@@H]1CCS[C@H]1SS: barrier 355 ± 2 kJ/mol   energy change -59 ± 2 kJ/mol

---

# NO[C@]12CNB[C@H](C1)NO2
- N=CCC1(ON)CNBO1: barrier 171 ± 3 kJ/mol   energy change -234 ± 3 kJ/mol
- BNCC1(ON)CC=NO1: barrier 251 ± 3 kJ/mol   energy change 17 ± 3 kJ/mol
- NOC1=CNBC(NO)C1: barrier 275 ± 4 kJ/mol   energy change 50 ± 3 kJ/mol
- NOC1=CC(NO)BNC1: barrier 308 ± 9 kJ/mol   energy change 48 ± 3 kJ/mol

---

# C[C@H]1CCC(=O)S[C@](O)(Cl)O1
- CC1CCC(=O)SC(=O)O1.Cl: barrier 82 ± 3 kJ/mol   energy change -29 ± 3 kJ/mol  (loss of hydrogen chloride)
- CC(CCC(O)=S)OC(=O)Cl: barrier 130 ± 3 kJ/mol   energy change -52 ± 3 kJ/mol
- CC(CCC(=O)S)OC(=O)Cl: barrier 146 ± 3 kJ/mol   energy change -63 ± 3 kJ/mol
- C[C@H]1CCC(=O)[C@](O)(SCl)O1: barrier 155 ± 3 kJ/mol   energy change 11 ± 3 kJ/mol
- CC(O)CCC(=O)SC(=O)Cl: barrier 193 ± 3 kJ/mol   energy change -22 ± 3 kJ/mol